Calculated reaction path (gas phase, electronic energies; from a machine-learned potential, ±1.3 kJ/mol)

C=C(OC)C1(O)CO1 → C=C(OC)C(=O)CO

16
reactant, positions in Å
C -0.453 -1.219 0.721
C -0.210 -0.125 -0.006
O -1.119 0.680 -0.590
C -2.472 0.295 -0.442
C 1.173 0.357 -0.288
O 1.445 0.323 -1.640
C 2.234 0.266 0.709
O 1.590 1.525 0.382
H 0.378 -1.782 1.111
H -1.450 -1.575 0.927
H -2.767 0.308 0.609
H -2.633 -0.704 -0.850
H -3.056 1.019 -0.997
H 2.149 0.958 -1.803
H 2.033 -0.095 1.708
H 3.255 0.180 0.356

16
transition state, 140 kJ/mol above the reactant
C -0.526 -0.883 1.021
C -0.277 -0.090 -0.037
O -1.161 0.305 -0.971
C -2.476 -0.208 -0.839
C 1.065 0.431 -0.274
O 1.212 1.208 -1.295
C 2.278 0.264 0.567
O 2.470 1.620 0.722
H 0.274 -1.130 1.696
H -1.512 -1.259 1.238
H -2.940 0.150 0.081
H -2.468 -1.298 -0.844
H -3.026 0.161 -1.696
H 2.040 1.700 -0.973
H 2.070 -0.286 1.492
H 3.070 -0.276 0.018

16
product, -94 kJ/mol relative to the reactant
C -0.429 -1.014 0.841
C -0.336 -0.076 -0.114
O -1.246 0.189 -1.069
C -2.409 -0.618 -1.054
C 0.849 0.823 -0.222
O 0.903 1.701 -1.053
C 2.019 0.631 0.728
O 3.018 1.570 0.459
H 0.373 -1.127 1.552
H -1.278 -1.668 0.939
H -2.962 -0.483 -0.123
H -2.151 -1.672 -1.174
H -3.013 -0.290 -1.892
H 2.688 2.094 -0.283
H 1.665 0.737 1.757
H 2.404 -0.385 0.611

Bond lengths, start to saddle to product (Å; atoms in order): C5–O8 1.41, 2.09, 2.39; O6–H14 0.96, 1.02, 1.98; O8–H14 2.33, 1.75, 0.97